Addition: 6 computed examples (gas phase, electronic energies; relative to separate molecules; closed-shell steps only; ±0.7 kcal/mol)

(barrier, reaction energy; kcal/mol)
C=CCC=C=S.C[SiH2]C(C)N | C[C@@H](N)[Si@@H](C)CCCC=C=S | 55 | -32
CO/C=C1/CO1.O/N=C(/O)Br | CO[C@@H]([C@H]1CO1)[C@](O)(Br)N=O | 33 | -20
C#C[SiH3].CC(=O)N(C)N | C#C[SiH2]OC(C)N(C)N | 30 | -29
C=C(N)CO.FCCN=S | N/C(=C\O)CSNCCF | -2 | -38
C=CONC=O.CC(S)C#CS | C=CON[C@@H](O)C(=C=S)[C@H](C)S | 19 | -22
BC(=C)O.N=CC[SiH2]O | [BH2-]=C(O)C/[NH+]=C/C[SiH2]O | 21 | 8